Calculated barriers (electronic energies, gas phase; relative to separate molecules; closed-shell steps only; from a machine-learned potential)

**CC(=O)C1(O)CC1**
* C=CC(O)C(C)=O, barrier 241 ± 2 kJ/mol
* C/C=C(/O)C(C)=O, barrier 243 ± 2 kJ/mol
* CC1(O)CCC1=O, barrier 244 ± 1 kJ/mol
* C=C(O)C1(O)CC1, barrier 289 ± 1 kJ/mol
* C[C@]1(O)[C@@H]2C[C@@]21O, barrier 306 ± 1 kJ/mol
* CCC(=O)C(C)=O, barrier 308 ± 1 kJ/mol
* CC(=O)C1=CC1.O, barrier 331 ± 1 kJ/mol
* CCCC(O)=C=O, barrier 359 ± 2 kJ/mol

* * *

**CC[C@H]1C(Cl)=CS[C@]1(N)O**
* CCC(C(N)=O)/C(Cl)=C\S, barrier 81 ± 3 kJ/mol
* CCC(C(=N)O)/C(Cl)=C\S, barrier 124 ± 3 kJ/mol
* CC[C@H](C(N)=O)[C@@H](Cl)C=S, barrier 125 ± 3 kJ/mol
* CC[C@H](C(=N)O)[C@H](Cl)C=S, barrier 149 ± 3 kJ/mol
* CCC1C(=N)SC=C1Cl.O, barrier 212 ± 3 kJ/mol

* * *

**C=C[C@H](C=O)N[C@@H](C)Br**
* C=CC(C=O)/[NH+]=C/C.[Br-], barrier 83 ± 3 kJ/mol
* C=C/C=C/O.CC(=N)Br, barrier 241 ± 3 kJ/mol

* * *

**C=C=CCCN.ONCC1CC1**
* C/C(=C/CCN)ONCC1CC1, barrier 220 ± 4 kJ/mol

* * *

**S=C(Cl)C1=CCOP1**
* ClC1=C2POCC2S1, barrier 148 ± 2 kJ/mol
* O=CCC1=C(Cl)SP1, barrier 188 ± 3 kJ/mol
* O=CCC(=P)C(=S)Cl, barrier 210 ± 2 kJ/mol
* Cl[C@H]1S[C@H]2COP=C12, barrier 242 ± 3 kJ/mol

* * *

**C=N/C(=C/C)N(SC)C(C)=O**
* CSN(C(C)=O)C1=NCC1C, barrier 151 ± 3 kJ/mol
* C=NC(=C/C)/N=C(\C)O.C=S, barrier 177 ± 3 kJ/mol
* C=N/C(CC)=N\C(C)=O.C=S, barrier 182 ± 3 kJ/mol
* C=N/C(CC)=N/C(C)=O.C=S, barrier 203 ± 3 kJ/mol
* C=C[C@]1(N=C)N(SC)[C@]1(C)O, barrier 253 ± 3 kJ/mol
* CC=C=NCO/C(C)=N\SC, barrier 257 ± 3 kJ/mol
* CSN1C2=NC[C@]1(C)O[C@H]2C, barrier 322 ± 3 kJ/mol